Reactions found by calculation (gas phase, electronic energies; products apart; closed-shell steps only; from a machine-learned potential, ±0.8 kcal/mol)

reactant: CCC(C)(O)/[C:3]([CH2:2]N=[CH2:1])=[CH:4]\Cl
product: CC[C@@](C)(O)[C@H:3]1[CH:2]=N[CH2:1][C@H:4]1Cl
bonds: broken C2–H5; formed C1–C4, C3–H5
barrier: 72.7 kcal/mol
reaction energy: -19.6 kcal/mol

reactant: C=NC/C(=C/Cl)[C:1](C)([OH:2])[CH2:3]C
product: C=NC/C(=C/Cl)[C:1](C)=[O:2].C[CH3:3]
bonds: broken C1–C3, O2–H4; formed C3–H4
barrier: 91.2 kcal/mol
reaction energy: 11.6 kcal/mol

reactant: C=NC/C(=C/Cl)[C:1](CC)([CH3:2])[OH:3]
product: C=NC/C(=C/Cl)[C:1](CC)=[O:3].[CH4:2]
bonds: broken C1–C2, O3–H4; formed C2–H4
barrier: 93.7 kcal/mol
reaction energy: 9.3 kcal/mol

reactant: CCC(C)(/C(=C\Cl)C[N:2]=[CH2:1])[OH:3]
product: CCC1(C)/C(=C\Cl)C[N:2]([CH3:1])[O:3]1
bonds: broken O3–H4; formed C1–H4, N2–O3
barrier: 100.7 kcal/mol
reaction energy: 22.4 kcal/mol